Calculated barriers for different R in [R]C1=CC1 with hydroxyborane (addition) (gas phase, no zero-point energy; relative to separate molecules; lowest routes found; ±0.6 kcal/mol)

R = isopropyl: BO.CC(C)C1=CC1 → CC(C)C1(BO)CC1

| R | barrier (kcal/mol) | reaction energy (kcal/mol) |
|---|---|---|
| carbamoyl | 3 | -68 |
| silyl | 5 | -60 |
| chloromethyl | 5 | -64 |
| isopropyl | 5 | -59 |
| hydroxymethyl | 6 | -62 |
| 2-hydroxyethyl | 7 | -60 |
| carboxymethyl | 8 | -62 |
| trifluoromethyl | 9 | -70 |
| nitro | 9 | -78 |